Easiest reactions found, calculated (gas phase, electronic energies; reactants and products apart; closed-shell steps only; machine-learned potential, ±0.04 eV)

From BrC1CNNC1.CC1C=C(Cl)N1
* C[C@H]1C=C(N2C[C@H](Br)CN2)N1.Cl, barrier 2.64 eV   energy change -0.40 eV